Isomers, calculated energies in kJ/mol (gas phase, no zero-point energy; best shapes found; ±1.8 kJ/mol)

isomer,energy
C=C1C=CC[SiH2]1,0
C#C/C=C/[SiH2]C,116
C=C[C@@H]1[C@H]2C[Si@@H]12,134
C#C/C=C/C[SiH3],154
C=C=CC1C[SiH2]1,202
C=C=CCC=[SiH2],247